Isomers by computed energy, kJ/mol (electronic energies, gas phase; best shapes found)

isomer,energy
C=C1NNC(=O)O1,0
N=C=COC(=N)O,79 ± 2
C#CNNC(=O)O,116 ± 2
C#CNN=C(O)O,172 ± 2
C#C[N-][NH+]=C(O)O,253 ± 2
OC1(O)C=C=NN1,317 ± 9

isomer,energy
C=C(C)C(=N)C#N,0
CC1=C(C#N)NC1,76 ± 2
CC1=CNC1=C=N,209 ± 2

isomer,energy
CC1(C=O)CCSNO1,0
C/C(=C/O)CCSN=O,35 ± 3
CC(=C=O)CCSNO,58 ± 3

isomer,energy
CC1N(O)CNCP1Cl,0
C=NCP(Cl)C(C)NO,72 ± 3
CCP(Cl)CNCN=O,91 ± 3
CNCP(Cl)C(C)N=O,107 ± 3

isomer,energy
C=C(Br)/C(C)=C/Br,0
C=C(C)/C(Br)=C/Br,5 ± 2
CC1(Br)C=C(Br)C1,23 ± 2
C=C1[C@H](Br)[C@@]1(C)Br,86 ± 2
CC1=C(CBr)C1Br,98 ± 2
CC1=CC1(Br)CBr,98 ± 2
C[C@]12C[C@]1(Br)[C@@H]2Br,100 ± 2

isomer,energy
C=N/C(Cl)=C/C=C=C=O,0
C=N/C(Cl)=C\C=C=C=O,15 ± 3
C=NC1(Cl)C=CC1=C=O,23 ± 3
C=NC1=C(C(=O)Cl)C=C1,71 ± 3
O=C1C2=C[C@H]3CN1[C@@]23Cl,147 ± 3
O=C1CN2[C@H]3C=C1[C@]32Cl,167 ± 3